Computed barriers and reaction energies (electronic energies, gas phase; reactants and products apart)

Br[C@@H:1]1C=C[C@H:2]2[O:3][C@@H:4]12 → Br/[CH:1]=C/C=[CH:2]\[CH:4]=[O:3] (rearrangement): broken C1–C4, C2–O3; barrier 42.8 ± 0.6 kcal/mol; ΔE -6.6 ± 0.5 kcal/mol

Br[C@@H:1]1C=C[C@@H:2]2[C@H]1[O:3]2 → Br[C:1]1=CC=[CH:2]C1[OH:3] (rearrangement): broken C1–H4, C2–O3; formed O3–H4; barrier 62.8 ± 0.5 kcal/mol; ΔE -9.8 ± 0.5 kcal/mol

Br[C@@H:1]1[CH:2]=C[C@H:3]2O[C@@H:4]12 → Br[C:1]1=[CH:4]O[CH:3]=C[CH2:2]1 (rearrangement): broken C1–H5, C3–C4; formed C2–H5; barrier 66.6 ± 0.5 kcal/mol; ΔE -10.7 ± 0.5 kcal/mol

Br[C@@H:1]1C=C[C@H:2]2O[C@@H:3]12 → Br[C:1]1=CC=[CH:2]O[CH2:3]1 (rearrangement): broken C1–H4, C2–C3; formed C3–H4; barrier 67.1 ± 0.5 kcal/mol; ΔE -9.3 ± 0.5 kcal/mol

* * *

COP(C)N[OH:1].O=[C:2]=CC(F)=[S:3] → COP(C)N[O:1][C:2](=O)/C=C(/F)[SH:3] (addition): broken O1–H4; formed O1–C2, H4–S3; barrier 4.7 ± 0.8 kcal/mol; ΔE -25.8 ± 0.8 kcal/mol

COP(C)N[OH:1].FC(=S)C=[C:3]=[O:2] → COP(C)N[O:1]/[C:3](=C/C(F)=S)[OH:2] (addition): broken O1–H4; formed O1–C3, H4–O2; barrier 34.4 ± 0.8 kcal/mol; ΔE -20.1 ± 0.8 kcal/mol

* * *

C[C@H]1O[C@@:1]2([NH2:2])[C@H:3]([F:4])[C@@:5]12C → CC1O[C:1](=[NH:2])[CH:3]=[C:5]1C.[FH:4] (loss of hydrogen fluoride): broken C1–C5, N2–H6, C3–F4; formed F4–H6; barrier 14.0 ± 0.7 kcal/mol; ΔE -41.8 ± 0.6 kcal/mol

C[C@H]1O[C@:1]2([NH2:2])[C@@]1(C)[C@H:3]2F → C[C@H]1O[C:1](=[NH:2])[C@@]1(C)[CH2:3]F (rearrangement): broken C1–C3, N2–H4; formed C3–H4; barrier 48.2 ± 0.7 kcal/mol; ΔE -31.8 ± 0.6 kcal/mol

C[C@]12[C@@H:1](C)[O:2][C@@:3]1(N)[C@@H:4]2F → C[C@@]1([C:3](N)=[O:2])[C@H:1](C)[C@H:4]1F (rearrangement): broken C1–O2, C3–C4; formed C1–C4; barrier 49.1 ± 0.7 kcal/mol; ΔE -43.0 ± 0.6 kcal/mol

C[C@H:1]1[O:2][C@@:3]2(N)[C@H](F)[C@@:4]12C → C[C:4]1=[C:3](N)C1F.C[CH:1]=[O:2] (retro-[2+2] cycloaddition): broken C1–C4, O2–C3; barrier 50.5 ± 0.6 kcal/mol; ΔE 13.3 ± 0.6 kcal/mol

C[C@@H]1[C@]2(C)[C@@H](F)[C@:2]2([NH2:3])[O:1]1 → C[C@H]([C@]1(C)[C@@H](F)[C:2]1=[NH:3])[OH:1] (rearrangement): broken O1–C2, N3–H4; formed O1–H4; barrier 61.3 ± 0.6 kcal/mol; ΔE -0.3 ± 0.6 kcal/mol

* * *

CS/N=[c:1]1\cc(Cl)s[o:2]1 → CSN=[C:1]=CC(Cl)=S=[O:2] (ring opening): broken C1–O2; barrier 27.9 ± 0.6 kcal/mol; ΔE 20.5 ± 0.6 kcal/mol

Clc1c/c(=[N:3]\[S:2][CH3:1])os1 → Clc1cc(=[NH:3])os1.[CH2:1]=[S:2] (fragmentation): broken C1–H4, S2–N3; formed N3–H4; barrier 60.4 ± 0.6 kcal/mol; ΔE 16.2 ± 0.6 kcal/mol

* * *

C[C+:1](C)[CH2:2]Oc1ccccc1 → C[CH:1](C)/[CH:2]=[O+]/c1ccccc1 ([1,2] hydrogen shift): broken C2–H3; formed C1–H3; barrier 4.1 ± 0.5 kcal/mol; ΔE -19.0 ± 0.5 kcal/mol

C[C+:1](C)COc1cc[cH:2]cc1 → C[C:1]1(C)C[O+]=C2C=C[CH:2]1C=C2 (ring closure (ring of 7)): formed C1–C2; barrier 53.0 ± 0.5 kcal/mol; ΔE 30.2 ± 0.5 kcal/mol

* * *

COC1=NC[CH:1]2C1=C(N)[CH2:2]2 → COC1=NC[CH:1]=C1C(N)=[CH2:2] (ring opening): broken C1–C2; barrier 23.9 ± 0.7 kcal/mol; ΔE -25.9 ± 0.7 kcal/mol

COC1=NCC2CC([NH2:1])=[C:2]12 → COC1=NC[C@@H]2CC(=[NH:1])[C@H:2]12 ([1,3] hydrogen shift): broken N1–H3; formed C2–H3; barrier 60.2 ± 0.7 kcal/mol; ΔE -18.7 ± 0.7 kcal/mol

COC1=N[CH2:1]C2C[C:2](N)=C12 → COC1=C2[C@@H](C[C@H:2]2N)[CH:1]=N1 ([1,5] hydrogen shift): broken C1–H3; formed C2–H3; barrier 61.2 ± 0.7 kcal/mol; ΔE 10.3 ± 0.7 kcal/mol

COC1=[N:1]C[CH:2]2CC(N)=[C:3]12 → COC1=[C:3]=C(N)C[CH:2]2C[N:1]12 ([1,3] shift of a group): broken C2–C3; formed N1–C2; barrier 61.3 ± 2.1 kcal/mol; ΔE 30.0 ± 0.7 kcal/mol

COC1=NCC2[CH2:1][C:2]([NH2:3])=[C:4]12 → COC1=NC[C@@H]2[CH2:1][C@:4]12[CH:2]=[NH:3] (rearrangement): broken C1–C2, N3–H5; formed C1–C4, C2–H5; barrier 72.7 ± 0.7 kcal/mol; ΔE -15.0 ± 0.7 kcal/mol

COC1=[N:1]C[CH:2]2C[C:3](N)=C12 → COC1=C2[C@@:2]3(C[NH:1]1)C[C@@:3]23N (rearrangement): broken C2–H4; formed N1–H4, C2–C3; barrier 89.2 ± 0.7 kcal/mol; ΔE 66.5 ± 0.7 kcal/mol